Computed reactions, easiest found (gas phase, electronic energies; products apart; closed-shell steps only; from a machine-learned potential)

COC(Cl)N=O
* C=O.O/N=C\Cl, ΔE = -18 ± 2 kJ/mol   barrier 186 ± 9 kJ/mol
* CO/C(Cl)=[NH+]\[O-], ΔE = -7 ± 2 kJ/mol   barrier 203 ± 2 kJ/mol
* CN=O.O=CCl, ΔE = -8 ± 2 kJ/mol   barrier 234 ± 2 kJ/mol
* COC1ON1Cl, ΔE = 76 ± 2 kJ/mol   barrier 249 ± 2 kJ/mol
* CO/C(Cl)=N/O, ΔE = -84 ± 2 kJ/mol   barrier 288 ± 9 kJ/mol

O[C@@]1(Cl)NC[C@@H]1P
* Cl.O=C1NCC1P, ΔE = -29 ± 2 kJ/mol   barrier 45 ± 2 kJ/mol
* NCC(P)C(=O)Cl, ΔE = -79 ± 2 kJ/mol   barrier 154 ± 2 kJ/mol
* O.PC1CN=C1Cl, ΔE = 59 ± 2 kJ/mol   barrier 262 ± 2 kJ/mol
* O=C(Cl)NCCP, ΔE = -125 ± 2 kJ/mol   barrier 275 ± 9 kJ/mol
* O.PC1=C(Cl)NC1, ΔE = 96 ± 2 kJ/mol   barrier 282 ± 2 kJ/mol

C=C(C)/C(CC)=N/C=O
* C=C(C)C(=C/C)/N=C\O, ΔE = 20 ± 3 kJ/mol   barrier 139 ± 3 kJ/mol
* C=C(C)[C@@H]1N=CO[C@@H]1C, ΔE = -1 ± 3 kJ/mol   barrier 288 ± 3 kJ/mol

CCC(C)NOC=N
* CCC(C)=N.NC=O, ΔE = -158 ± 2 kJ/mol   barrier 166 ± 3 kJ/mol
* CCC(C)=N.N=CO, ΔE = -113 ± 2 kJ/mol   barrier 245 ± 2 kJ/mol
* CCC(C)N.N=C=O, ΔE = -169 ± 2 kJ/mol   barrier 261 ± 9 kJ/mol

C=C(C)[C@@]1(C)OCC[C@@H]1Br
* Br.C=C(C)C1(C)C=CCO1, ΔE = 85 ± 3 kJ/mol   barrier 229 ± 3 kJ/mol

CO[C@@]1(C)/C(=C/N)[C@@H]1C
* C=O.CC1=C(CN)C1C, ΔE = 107 ± 3 kJ/mol   barrier 246 ± 3 kJ/mol
* CC1=C(C=N)C1C.CO, ΔE = 101 ± 3 kJ/mol   barrier 316 ± 3 kJ/mol
* C.COC1(C)C=C1C=N, ΔE = 128 ± 3 kJ/mol   barrier 354 ± 3 kJ/mol

CCCN(SC)C(C)Cl
* C=S.CCCNC(C)Cl, ΔE = 70 ± 3 kJ/mol   barrier 246 ± 3 kJ/mol

CP(C)C/C=[NH+]/[B-](F)(F)F
* CP(C)CC(F)NB(F)F, ΔE = 70 ± 3 kJ/mol   barrier 172 ± 3 kJ/mol
* CP(C)C/C=N/B(F)F.F, ΔE = 173 ± 3 kJ/mol   barrier 193 ± 3 kJ/mol
* C=C[NH2+][B-](F)(F)F.C=PC, ΔE = 160 ± 3 kJ/mol   barrier 215 ± 3 kJ/mol
* C=C[NH+](P(C)C)[B-](F)(F)F, ΔE = 32 ± 3 kJ/mol   barrier 230 ± 3 kJ/mol
* CP1CC([NH2+][B-](F)(F)F)C1, ΔE = 11 ± 3 kJ/mol   barrier 360 ± 3 kJ/mol
* C/C=[NH+]/[B-](F)(F)F.C=PC, ΔE = 139 ± 3 kJ/mol   barrier 372 ± 3 kJ/mol

CN=C=C/C(CS)=N/C(C)C
* CC(C)/N=C(\CS)C(C)C#N, ΔE = -114 ± 3 kJ/mol   barrier 253 ± 9 kJ/mol
* C.C/C=N/C(C=C=NC)=C\S, ΔE = 89 ± 3 kJ/mol   barrier 318 ± 3 kJ/mol
* C/N=C1/C/C(=C\S)N1C(C)C, ΔE = -19 ± 3 kJ/mol   barrier 320 ± 3 kJ/mol
* C/N=C\C=C(\CS)N1CC1C, ΔE = 51 ± 3 kJ/mol   barrier 338 ± 4 kJ/mol
* C.C/C=N\C(C=C=NC)=C/S, ΔE = 89 ± 3 kJ/mol   barrier 364 ± 3 kJ/mol

C[C@@H]1ON(C)[C@H]1C
* C/C=N/C.CC=O, ΔE = -117 ± 2 kJ/mol   barrier 157 ± 9 kJ/mol
* C/C=N\C.CC=O, ΔE = -102 ± 2 kJ/mol   barrier 177 ± 9 kJ/mol

C[NH+]1O[BH-]1CC(=N)O
* C=C(O)NBONC, ΔE = -38 ± 2 kJ/mol   barrier 139 ± 2 kJ/mol
* CNB(O)CC(=N)O, ΔE = -325 ± 2 kJ/mol   barrier 208 ± 9 kJ/mol
* C=[NH+][BH-](O)CC(=N)O, ΔE = -144 ± 2 kJ/mol   barrier 287 ± 2 kJ/mol

CCC1(CNC)CCCS1
* CC/C(=C\CCS)CNC, ΔE = 83 ± 3 kJ/mol   barrier 314 ± 3 kJ/mol
* CCC(CCC=S)CNC, ΔE = 84 ± 3 kJ/mol   barrier 329 ± 9 kJ/mol
* C=CCC(S)(CC)CNC, ΔE = 83 ± 3 kJ/mol   barrier 342 ± 9 kJ/mol